Loss of acetic acid, calculated reaction energy and barrier (gas phase, no zero-point energy; products apart; closed-shell steps only; ±2 kJ/mol)

(reaction energy, barrier; kJ/mol)
C=C(N)COC(C)O | C=C(C)N.CC(=O)O | -54 | 210
CCC(F)OC(C)=O | C/C=C\F.CC(=O)O | 89 | 235
CC(=O)OC(N)N | CC(=O)O.N=CN | 39 | 240
CCC(F)OC(C)=O | C/C=C/F.CC(=O)O | 92 | 236
CC(O)(O)CN=N | C=NN.CC(=O)O | -11 | 182